Computed reactions and their energies (gas phase, no zero-point energy; products apart; machine-learned potential, ±3 kJ/mol)

reaction, reaction energy (kJ/mol)
C/C=N/C(C)N(CO)CCF -> C/C=N/C(C)NCCF.C=O | 76
C/C=N/C(C)N(CO)CCF -> C/C=N\CC.O/C=N/CCF | 43
C/C=N/C(C)N(CO)CCF -> C=CNC(C)N(CO)CCF | 30
C/C=N/C(C)N(CO)CCF -> C/C=N/CCN(CO)CCF | 25